[3+2] cycloaddition: 9 computed examples (gas phase, no zero-point energy; relative to separate molecules)

barrier, reaction energy in kJ/mol
C=[N+](C)[O-].O=S=O | CN1COS(=O)O1 | 3 ± 2 | -34 ± 2
C#[N+][O-].O=S=O | O=S1OC=NO1 | 46 ± 2 | -94 ± 2
C=[N+]=[N-].O=S=O | O=S1N=NCO1 | 62 ± 2 | -17 ± 2
CN=[N+]=[N-].O=S=O | CN1N=NOS1=O | 76 ± 2 | 73 ± 2
O=S=O.[N-]=[N+]=N | O=S1NN=NO1 | 94 ± 2 | 90 ± 2
C#CNCO.C=CN(C)NC | CN[N+]1(C)C=C(NCO)C[CH-]1 | 130 ± 3 | 16 ± 3
CN=[N+]=[N-].O=S=O | CN1N=NS(=O)O1 | 144 ± 2 | 133 ± 2
O=S=O.[N-]=[N+]=N | O=S1N=NNO1 | 172 ± 2 | 160 ± 2
C=CO.O=S=O | OC1COSO1 | 185 ± 9 | 51 ± 2